Partners for C=C=CC(F)F: lowest calculated barriers found (electronic energies, gas phase; relative to the pair in contact; products in contact; machine-learned potential, ±0.02 eV)

chloride: [CH2-]/C(Cl)=C\C(F)F, barrier 0.77 eV, ΔE 0.64 eV
bromide: C=C(Br)/C=C/F.[F-], barrier 1.33 eV, ΔE 0.84 eV
hydroxide: C=[C-]C=C(F)F.O, barrier 0.18 eV, ΔE 0.09 eV
methanethiolate: [CH2-]/C(=C/C(F)F)SC, barrier 0.20 eV, ΔE -0.61 eV
cyanide: C#N.[CH-]=C=CC(F)F, barrier 0.50 eV, ΔE 0.40 eV
dihydrogen phosphate: C/C(=C/C(F)F)OP(=O)([O-])O, barrier 0.77 eV, ΔE -1.30 eV